Easiest reactions found, calculated (gas phase, no zero-point energy; relative to separate molecules; machine-learned potential, ±0.03 eV)

From O=CC1=[PH]=C1.OC(O)=CC=S
* O=C(O)[C@H](C=S)[C@@H](O)C1=CP1, activation energy 0.92 eV; reaction energy -0.79 eV  (addition)
* O=C[C@H]1P[C@@H]1[C@@H](C=S)C(=O)O, activation energy 1.12 eV; reaction energy -1.98 eV  (addition)
* O=C[C@]1([C@@H](C=S)C(=O)O)CP1, activation energy 1.14 eV; reaction energy -2.01 eV  (addition)